Isomers, calculated energies in kcal/mol (electronic energies, gas phase; best shapes found)

CC1=CCC(C)C(F)=C1CN < C=C/C(C)=C(CN)\C(F)=C/C < C/C=C(/C)C1(/C(F)=C\C)CN1
0.0, 21.1 ± 0.8, 33.8 ± 0.8

---

C/C=C1\N[C@@H]2C[C@@H]2O1 < CC#COC(C)C=N < CC#CO[C@H]1C[C@H]1N
0.0, 22.9 ± 0.6, 39.0 ± 0.6

---

CC1=CN=CC1(C)C < C=C1C=NCC1(C)C < CC1(C)C=N[C@H]2C[C@H]21 < C=C1[CH-][NH+]=CC1(C)C < C=N/C=C1/CC1(C)C
0.0, 1.7 ± 0.6, 11.4 ± 0.6, 33.1 ± 0.6, 40.0 ± 0.6

---

N=C/C(O)=C(/F)C=S < NC1C(=S)C(F)=C1O < OC1=C[NH2+]C([S-])=C1F < N/C=C(/O)C(F)=C=S < [NH-]/C=C(/O)C(F)C#[S+]
0.0, 9.5 ± 0.6, 15.1 ± 0.6, 20.6 ± 0.6, 45.5 ± 2.1

---

CCC1(N)CCOCS1 < CCC(=N)CCOCS < C=CC(N)(CC)SCO
0.0, 13.4 ± 0.6, 14.2 ± 0.6

---

F[C@]1(Br)O[C@H]2C[C@@H]1CO2 < OC[C@H]1C=CO[C@]1(F)Br < F[C@@]12CO[C@@H](CO1)[C@H]2Br < F[C@]1(Br)OC[C@@H]2OC[C@@H]21 < FC1=CCOC(Br)CO1 < C=CC(F)(Br)OCC=O
0.0, 11.0 ± 0.6, 12.2 ± 0.6, 17.7 ± 0.6, 20.4 ± 0.6, 21.9 ± 0.6